Computed reactions and their energies (gas phase, no zero-point energy; products apart; ±0.6 kcal/mol)

{"reactant": "CNC(C)(C)C(C)N=N", "reactions_kcal_mol": [{"product": "C/C=N/N.C=C(C)NC", "reaction_energy": 12.7}, {"product": "CNC(C)(C)/C(C)=N/N", "reaction_energy": -7.5, "type": "[1,3] hydrogen shift"}, {"product": "C.C/N=C(\\C)C(C)N=N", "reaction_energy": 12.5, "type": "loss of methane"}, {"product": "C.C/N=C(/C)C(C)N=N", "reaction_energy": 13.8, "type": "loss of methane"}]}